Calculated reactions (electronic energies, gas phase; relative to separate molecules; machine-learned potential)

# C#CC/C(C)=C/CC
  C=C1CC1(C)/C=C/C   Ea = 2.35 ± 0.02 eV
  C=C1CC(C)=C1CC   Ea = 3.90 ± 0.02 eV

# CC(CO)OC=S
  C[C@H]1CO[C@H](S)O1   Ea = 1.52 ± 0.02 eV
  C[C@H]1CO[C@@H](S)O1   Ea = 1.64 ± 0.02 eV
  C/C=C\O.O=CS   Ea = 1.92 ± 0.02 eV
  CC(CO)SC=O   Ea = 2.02 ± 0.02 eV  ([1,3] shift of a group)
  C=CCO.O=CS   Ea = 2.09 ± 0.02 eV
  CC(O)COC=S   Ea = 2.74 ± 0.02 eV
  CC1COSCO1   Ea = 3.52 ± 0.02 eV
  C=O.CCOC=S   Ea = 4.52 ± 0.02 eV  (loss of formaldehyde)

# C=CC.CBC
  CCCB(C)C   Ea = 0.01 ± 0.02 eV  (addition)
  CB(C)C(C)C   Ea = 0.13 ± 0.02 eV  (addition)
  CBCC(C)C   Ea = 0.88 ± 0.02 eV
  CBC(C)CC   Ea = 1.03 ± 0.02 eV
  C/C=C/B(C)C.[H][H]   Ea = 1.03 ± 0.02 eV
  C=CCB(C)C.[H][H]   Ea = 1.24 ± 0.02 eV
  C.CB/C=C\C   Ea = 1.37 ± 0.02 eV

# C/C=C/C(F)(F)F.C=P(C)(C)C
  CC(C=C(F)F)CP(C)(C)(C)F   Ea = 0.71 ± 0.04 eV
  C/C=C(/C(F)(F)F)P(C)(C)(C)C   Ea = 1.00 ± 0.04 eV  (addition)
  CC1C(C(F)(F)F)CP1(C)(C)C   Ea = 1.27 ± 0.04 eV  ([2+2] cycloaddition)